Computed reactions, easiest found (gas phase, electronic energies; products apart)

reactant: CN(C)C(N)(C=O)N(C)O
product: C=NO.CN(C)/C(N)=C/O
reaction energy: +19 ± 1 kcal/mol
barrier: 51 ± 1 kcal/mol

reactant: CN(C)C(N)(C=O)N(C)O
product: CN(C)[C@@]1(N)[C@@H](O)ON1C
reaction energy: +8 ± 1 kcal/mol
barrier: 55 ± 1 kcal/mol

reactant: CN(C)C(N)(C=O)N(C)O
product: CN(O)C(=N)C=O.CNC
reaction energy: +15 ± 1 kcal/mol
barrier: 55 ± 1 kcal/mol

reactant: CN(C)C(N)(C=O)N(C)O
product: C=NC.CN(O)/C(N)=C/O
reaction energy: +26 ± 1 kcal/mol
barrier: 59 ± 1 kcal/mol

reactant: CN(C)C(N)(C=O)N(C)O
product: CN(C)C(N)C=O.CN=O
reaction energy: +27 ± 1 kcal/mol
barrier: 93 ± 1 kcal/mol

reactant: C/N=C(\C=O)C(O)S
product: CN[C@@]1(C=O)S[C@H]1O
reaction energy: -4 ± 1 kcal/mol
barrier: 36 ± 1 kcal/mol

reactant: C/N=C(\C=O)C(O)S
product: C=N/C(=C\O)C(O)S
reaction energy: +2 ± 1 kcal/mol
barrier: 37 ± 1 kcal/mol

reactant: C/N=C(\C=O)C(O)S
product: CN=C1[C@@H](O)S[C@@H]1O
reaction energy: +3 ± 1 kcal/mol
barrier: 39 ± 2 kcal/mol

reactant: C/N=C(\C=O)C(O)S
product: C/N=C(\C=O)C=S.O
reaction energy: +14 ± 1 kcal/mol
barrier: 51 ± 1 kcal/mol

reactant: C/N=C(\C=O)C(O)S
product: C/N=C1/[C@H](S)O[C@@H]1O
reaction energy: +11 ± 1 kcal/mol
barrier: 54 ± 1 kcal/mol

reactant: C/N=C(\C=O)C(O)S
product: CN=C(C=O)C=O.S
reaction energy: +14 ± 1 kcal/mol
barrier: 55 ± 1 kcal/mol

reactant: C/N=C(\C=O)C(O)S
product: CN/C(C=O)=C(/O)S
reaction energy: -5 ± 1 kcal/mol
barrier: 63 ± 1 kcal/mol

reactant: CCC(C)(C)C(O)C(C)=O
product: CCC(C)(C)C(C)(O)C=O
reaction energy: +6 ± 1 kcal/mol
barrier: 48 ± 1 kcal/mol

reactant: CCC(C)(C)C(O)C(C)=O
product: CCC(C)(C)[C@@H]1O[C@]1(C)O
reaction energy: +19 ± 1 kcal/mol
barrier: 53 ± 1 kcal/mol

reactant: CCC(C)(C)C(O)C(C)=O
product: C/C(O)=C/O.C=C(C)CC
reaction energy: +34 ± 1 kcal/mol
barrier: 58 ± 1 kcal/mol

reactant: CCC(C)(C)C(O)C(C)=O
product: C.CCC(C)(C)C=O.[C-]#[O+]
reaction energy: +17 ± 1 kcal/mol
barrier: 71 ± 1 kcal/mol

reactant: CCC(C)(C)C(O)C(C)=O
product: CCC(C)(C)/C(O)=C(/C)O
reaction energy: +16 ± 1 kcal/mol
barrier: 74 ± 1 kcal/mol

reactant: CCC(C)(C)C(O)C(C)=O
product: C=CO.CCC(C)(C)C=O
reaction energy: +28 ± 1 kcal/mol
barrier: 84 ± 1 kcal/mol

reactant: COCCC(O)(Cl)CO
product: COCCC(=O)CO.Cl
reaction energy: +12 ± 1 kcal/mol
barrier: 42 ± 1 kcal/mol

reactant: COCCC(O)(Cl)CO
product: COC/C=C(/O)CO.Cl
reaction energy: +27 ± 1 kcal/mol
barrier: 45 ± 1 kcal/mol

reactant: COCCC(O)(Cl)CO
product: COCC/C(Cl)=C/O.O
reaction energy: +19 ± 1 kcal/mol
barrier: 86 ± 1 kcal/mol

reactant: COCCC(O)(Cl)CO
product: COCC(O)(Cl)CCO
reaction energy: +4 ± 1 kcal/mol
barrier: 95 ± 1 kcal/mol

reactant: COCCC(O)(Cl)CO
product: CCOC.O=C(Cl)CO
reaction energy: +15 ± 1 kcal/mol
barrier: 98 ± 1 kcal/mol